Lowest calculated barriers found (electronic energies, gas phase; products apart; closed-shell steps only)

product, barrier, reaction energy (kcal/mol)

# CCC(F)(Cl)C(C)=O
C/C=C(\F)C(C)=O.Cl	56.0 ± 0.6	16.5 ± 0.6
C/C=C(\Cl)C(C)=O.F	64.3 ± 0.6	11.7 ± 0.6
C/C=C(/Cl)C(C)=O.F	66.7 ± 0.6	14.6 ± 0.6
C/C(O)=C(/F)Cl.C=C	69.0 ± 0.6	43.4 ± 0.6
CCC(C)(F)C(=O)Cl	71.5 ± 0.6	-4.8 ± 0.6
C=C(O)C(F)(Cl)CC	72.2 ± 0.6	11.6 ± 0.6
C[C@]1(O)CC[C@]1(F)Cl	91.4 ± 0.6	12.4 ± 0.6

---

# CN(N)C(C=O)C=S
C=NN.O=C/C=C/S	26.3 ± 0.6	5.7 ± 0.6
CN=N.O=C/C=C/S	30.1 ± 0.6	7.9 ± 0.6
C/N=C/C=S.NC=O	45.7 ± 0.6	-25.1 ± 0.6
CN1N[C@H](O)[C@@H]1C=S	51.8 ± 0.6	12.9 ± 0.6
CN(N)C1=CSOC1	59.0 ± 2.1	8.0 ± 0.6
CN(N)C1=CSC1O	62.3 ± 0.6	4.8 ± 0.6

---

# C=C(CN)/C(=C\C)OC(C)=N
C=C(CN)C(=O)CC.CC#N	32.9 ± 0.8	-7.9 ± 0.8
C=C/C(=C\C)OC(C)=N.C=N	102.5 ± 0.8	20.4 ± 0.8